Calculated reactions, lowest barriers found (electronic energies, gas phase; products apart; ±0.03 eV)

C=NC(=O)N/C=C/[SiH3]

| product | reaction energy (eV) | barrier (eV) |
|---|---|---|
| N=CC([SiH3])CN=C=O | -0.09 | 1.58 |

* * *

C/C=C(/C)C(F)=C=C=O

| product | reaction energy (eV) | barrier (eV) |
|---|---|---|
| C=C/C(C)=C(/F)C=C=O | -0.47 | 1.19 |

* * *

C[C@@H](N)[Si@](C)(F)C(=N)S

| product | reaction energy (eV) | barrier (eV) |
|---|---|---|
| C[C@@H](N)[Si@](C)(F)S.[C-]#[NH+] | 0.37 | 1.60 |
| C[C@@H](N)[Si@](C)(F)C#N.S | -0.06 | 2.10 |